Calculated reactions (gas phase, no zero-point energy; closed-shell steps only)

reactant: C=CCC(=O)CCC(=O)c1ccc(C#N)cc1
product: N#Cc1ccc(C(=O)CCC2C=CCO2)cc1
barrier: 295 ± 5 kJ/mol

reactant: C=CCC(=O)CCC(=O)c1ccc(C#N)cc1
product: C=CC=C=O.CCC(=O)c1ccc(C#N)cc1
barrier: 356 ± 5 kJ/mol

reactant: CC#CC(=O)CCC(=O)c1cccs1
product: CC1=C=C2CCC(c3cccs3)(O1)O2
barrier: 253 ± 4 kJ/mol

reactant: CC#CC(=O)CCC(=O)c1cccs1
product: CC1=C=C2CCC(=O)[C@]13SC=C[C@@H]3O2
barrier: 274 ± 4 kJ/mol

reactant: COC(=O)C(=O)CCC(=O)C(F)F
product: COC(=O)C1=CCC(O)(C(F)F)O1
barrier: 193 ± 4 kJ/mol

reactant: COC(=O)C(=O)CCC(=O)C(F)F
product: COC(=O)/C(O)=C\CC(=O)C(F)F
barrier: 301 ± 4 kJ/mol

reactant: COC(=O)C(=O)CCC(=O)C(F)F
product: COC(=O)C(=O)C/C=C(\O)C(F)F
barrier: 327 ± 4 kJ/mol

reactant: COC(=O)C(=O)CCC(=O)C(F)F
product: COC(=O)C(=O)CCC(O)=C(F)F
barrier: 339 ± 4 kJ/mol

reactant: N#CC(=O)CCC=O
product: N#CC1=CCC(O)O1
barrier: 184 ± 2 kJ/mol

reactant: N#CC(=O)CCC=O
product: N#CC1(O)CC=CO1
barrier: 200 ± 3 kJ/mol

reactant: N#CC(=O)CCC=O
product: C=CC=O.N=C=C=O
barrier: 288 ± 2 kJ/mol

reactant: N#CC(=O)CCC=O
product: N#C/C(O)=C\CC=O
barrier: 295 ± 2 kJ/mol

reactant: N#CC(=O)CCC=O
product: N#CC(=O)C/C=C/O
barrier: 299 ± 2 kJ/mol

reactant: N#CC(=O)CCC=O
product: N#CC(=O)C/C=C\O
barrier: 307 ± 2 kJ/mol